[R]C=C with hydrogen fluoride (addition): calculated barriers for 13 substituents R (gas phase, electronic energies; relative to separate molecules; closed-shell steps only; lowest routes found; ±0.4 kcal/mol)

R = benzyl: C=CCc1ccccc1.F → FCCCc1ccccc1

| R | barrier relative to R = H (kcal/mol) | reaction energy (kcal/mol) |
|---|---|---|
| carbamoyl | -0.4 | -13.0 |
| dimethylphosphino | -0.1 | -13.0 |
| H | 0.0 | -15.7 |
| fluoromethyl | 1.2 | -14.7 |
| ethyl | 2.3 | -13.2 |
| benzyl | 2.4 | -13.8 |
| 4-pyridyl | 2.7 | -10.9 |
| 4-(trifluoromethyl)phenyl | 3.0 | -10.8 |
| 4-aminophenyl | 3.5 | -10.8 |
| propynyl | 3.6 | -11.2 |
| mercapto | 3.9 | -12.4 |
| chloro | 6.0 | -13.0 |
| fluoro | 9.5 | -11.3 |
(R = H: 47.5 kcal/mol)